Isomers, calculated energies in kcal/mol (gas phase, no zero-point energy; best shapes found; machine-learned potential, ±0.6 kcal/mol)

C[C@@H]1C[C@@](O)(Cl)C=CO1  0.0
C=CCC(O)(Cl)CC=O  8.8
C=CCC(O)(Cl)/C=C\O  18.1